Loss of methylamine, calculated reaction energy and barrier (electronic energies, gas phase; products apart; closed-shell steps only; ±0.7 kcal/mol)

reaction energy, barrier in kcal/mol
C=NSCC(N)NC>>C=NSCC=N.CN  18.1  55.2
CCC(C)(CCNO)NC>>C=C(CC)CCNO.CN  17.7  71.7
CC(C)(S)C(O)CN>>CC(C)(S)C=O.CN  17.1  93.2
NC/C=C/C/C=C(\O)CN>>CN.NC/C=C/CC=C=O  23.1  104.0
CCC(Cl)(Cl)C(N)(Cl)CN>>CCC(Cl)(Cl)C(=N)Cl.CN  25.2  111.6